[1,3] shift of a group, calculated (gas phase, electronic energies; closed-shell steps only; machine-learned potential)

barrier, reaction energy in kJ/mol
- C=NCC#COCNC → C=NCC(=C=O)CNC: 131 ± 3, -137 ± 3
- C=C1[C@H]2P1CCN[C@]2(C)N → CC1(N)C=C2CP2CCN1: 162 ± 9, 27 ± 3
- N[C@H]1C[C@H]1C=C=O → NC1CC=CC1=O: 187 ± 9, -138 ± 2
- O[C@H]1C[C@@H]1C(=S)OCCl → OC1CC=C(OCCl)S1: 190 ± 3, -40 ± 3
- CSSC1=NOC1 → CSN1OCC1=S: 219 ± 2, 36 ± 2
- N#CN1CC=CNS1 → C1=NC/C=C\NSN=1: 251 ± 9, 51 ± 2